Calculated reaction energies (electronic energies, gas phase; reactants and products apart; closed-shell steps only; ±3 kJ/mol)

Start: CO[C@@]1(N)C=C[C@H]1C
1. C/C=C/C=C(/N)OC; reaction energy -59 kJ/mol  (ring opening)
2. C/C=C\C=C(/N)OC; reaction energy -55 kJ/mol  (ring opening)
3. C=O.CC1CC=C1N; reaction energy +37 kJ/mol  (loss of formaldehyde)
4. CC1C=CC1=N.CO; reaction energy +54 kJ/mol  (loss of methanol)
5. C=CC(C)C(=N)OC; reaction energy -92 kJ/mol

---

Start: B1C[C@@H]2NCO[C@@H]2C1
1. C=CC1CBOCN1; reaction energy -112 kJ/mol
2. OCNC1C=CBC1; reaction energy +21 kJ/mol
3. C=N[C@H]1CBC[C@H]1O; reaction energy +21 kJ/mol
4. BCC1OCNC1=C; reaction energy +98 kJ/mol
5. B1/C=C\OCNCC1; reaction energy +32 kJ/mol
6. B1/C=C\NCOCC1; reaction energy +35 kJ/mol

---

Start: C=C1NCC=C2OC12C
1. C=C1NC[C@@H]2C(=O)[C@]12C; reaction energy -129 kJ/mol  ([1,3] shift of a group)
2. C=C1NCC=C1C(C)=O; reaction energy -238 kJ/mol
3. CC1=NCC=C2OC21C; reaction energy +80 kJ/mol  ([1,3] hydrogen shift)

---

Start: CCC/N=C/C(C)CC
1. C=C.C=NCC(C)CC; reaction energy +132 kJ/mol  (loss of ethylene)
2. C.C=C/N=C/C(C)CC; reaction energy +76 kJ/mol  (loss of methane)

---

Start: C=C(C)CC=C=S
1. C[C@@]12CC(=S)[C@@H]1C2; reaction energy +16 kJ/mol
2. C=C(C)CC#CS; reaction energy +52 kJ/mol
3. C#CC.C=CC=S; reaction energy +137 kJ/mol

---

Start: CC(=S)C(C)C(=C=O)CO
1. CC1=C(CO)C(=O)SC1C; reaction energy -157 kJ/mol
2. C[C@@H](S)[C@@H](C)C(=C=O)C=O; reaction energy -59 kJ/mol
3. C=O.CC(=S)C(C)C=C=O; reaction energy +81 kJ/mol  (loss of formaldehyde)
4. CC(=S)[C@@H](C)[C@@H]1COC1=O; reaction energy -73 kJ/mol
5. C=CC(C)=S.OC#CCO; reaction energy +223 kJ/mol

---

Start: C=C1CCC(C)B1CN
1. C=C(BCN)C/C=C/C; reaction energy +96 kJ/mol
2. C=[NH+][BH-]1C(=C)CCC1C; reaction energy +19 kJ/mol

---

Start: CC(C=O)NS.CS/C(C)=C\O
1. C=C(SC)[C@@H](O)[C@H](O)[C@@H](C)NS; reaction energy -46 kJ/mol  (addition)
2. CS[C@@H](C)[C@@H](O)O/C=C(\C)NS; reaction energy -31 kJ/mol  (addition)
3. CS[C@@](C)(C=O)OC[C@H](C)NS; reaction energy -33 kJ/mol  (addition)

---

Start: CCC1(NC)OCCO1
1. CC/C(=N\C)OCCO; reaction energy +14 kJ/mol
2. C/C=C(/NC)OCCO; reaction energy +71 kJ/mol
3. CC/C(=N/C)OCCO; reaction energy +35 kJ/mol
4. C=COC(=O)CC.CN; reaction energy +32 kJ/mol  (loss of methylamine)
5. CC=O.CCC(=O)NC; reaction energy -31 kJ/mol  (loss of acetaldehyde)
6. CCC(=N)OCCOC; reaction energy +33 kJ/mol
7. CC.CN=C1OCCO1; reaction energy +54 kJ/mol  (loss of ethane)

---

Start: C=CC1=N[C@@H](C)[C@@H](O)[C@H]1C#N
1. C=C/C(C=C=N)=N/C(C)C=O; reaction energy +156 kJ/mol
2. C=C/C(=C\C#N)NC(C)C=O; reaction energy +30 kJ/mol
3. C=C[C@H](/N=C/C)[C@H](C#N)C=O; reaction energy +70 kJ/mol

---

Start: CCCCC(C)(S)CCN
1. CCCCC(C)=S.CCN; reaction energy +74 kJ/mol

---

Start: CCCC(C)(CN)C(C)=O
1. C=N.CCC/C(C)=C(/C)O; reaction energy +140 kJ/mol
2. CCC[C@@]1(C)O[C@]1(C)CN; reaction energy +86 kJ/mol
3. C.CCCC1(C)CNC1=O; reaction energy +33 kJ/mol  (loss of methane)
4. C=N.CCCC(C)C(C)=O; reaction energy +95 kJ/mol